Calculated relative energies of isomers, kcal/mol (electronic energies, gas phase; best shapes found; from a machine-learned potential)

C=C(CC)CC(=N)OCNC(C)=O < C=CCCCC(=N)OCNC(C)=O < CCC/C=C\C(=N)OCNC(C)=O < CC(=O)NCOC(=N)CC1CCC1
0.0, 2.8 ± 0.9, 5.5 ± 0.9, 5.7 ± 0.9

COS/N=C(\C#CF)CC=O < COC1(C#CF)C=COSN1 < C=COS/N=C(\C#CF)OC < C=COC(F)=C=C(N=S)OC < COC(C#CF)(CC=O)N=S
0.0, 6.7 ± 2.1, 11.5 ± 2.1, 15.1 ± 2.1, 18.3 ± 2.1

CNCC(=O)PC < CPN(C)CC=O < CNCP(C)C=O < CNCC1OP1C < CNC/C(O)=P\C < CN/C=C(/O)PC
0.0, 1.5 ± 0.5, 4.2 ± 0.5, 4.4 ± 0.5, 7.6 ± 0.5, 9.1 ± 0.5

COC(=N)Cc1cccs1 < CO/C(N)=C/c1cccs1 < CO[C@@H]1N[C@@H]1c1cccs1 < CO/C([NH-])=C/C1C=CC=[S+]1
0.0, 7.5 ± 0.7, 31.1 ± 0.7, 61.8 ± 2.1

O[SiH2][C@@H]1CNC[C@H]1CF < C=C([SiH2]O)C(CN)CF < C=NCC(CF)C[SiH2]O
0.0, 9.7 ± 0.6, 12.0 ± 0.6

COC1=NC(C)CC1 < COC1=CCCCN1 < C=CCCC(=N)OC < COC1CC=CCN1 < C=CC/C=C(/N)OC < C=CCNC(=C)OC
0.0, 12.2 ± 0.6, 16.1 ± 0.6, 18.9 ± 0.6, 30.9 ± 0.6, 33.2 ± 0.6